Lowest calculated barriers found (gas phase, no zero-point energy; products apart, ions in contact; closed-shell steps only)

reaction, barrier, reaction energy (kcal/mol)
C[C@H](N)C[C@@H](Cl)CBr>>CC(N)/C=C/CBr.Cl,57 ± 1,+20 ± 1
C[C@H](N)C[C@@H](Cl)CBr>>CC(N)C/C=C/Br.Cl,61 ± 1,+22 ± 1
C[C@H](N)C[C@@H](Cl)CBr>>C=C(Cl)CC(C)[NH3+].[Br-],64 ± 1,+4 ± 1
C[C@H](N)C[C@@H](Cl)CBr>>Br.C=C(Cl)CC(C)N,65 ± 1,+20 ± 1
C[C@H](N)C[C@@H](Cl)CBr>>C[C@H](N)[C@H](Cl)CCBr,66 ± 1,0 ± 1
C[C@H](N)C[C@@H](Cl)CBr>>CC([NH3+])/C=C\CBr.[Cl-],68 ± 1,+45 ± 1
C[C@H](N)C[C@@H](Cl)CBr>>C/C=C\C(Cl)CBr.N,75 ± 1,+18 ± 1
C[C@H](N)C[C@@H](Cl)CBr>>C=CCC(Cl)CBr.N,76 ± 1,+18 ± 1
C[C@H](N)C[C@@H](Cl)CBr>>C[C@H](N)CC[C@@H](Cl)Br,82 ± 1,+5 ± 1
C[C@H](N)C[C@@H](Cl)CBr>>C.N=CCC(Cl)CBr,90 ± 2,+19 ± 1
C[C@H](N)C[C@@H](Cl)CBr>>CC(Cl)CBr.CC=N,104 ± 1,+19 ± 1
[BH3-]N([N+]#N)C(C)=O>>BNC(C)=O.N#N,20 ± 1,-95 ± 1
N#CCCSSCCl>>N#CCCS.S=CCl,73 ± 1,+27 ± 1
N#CCCSSCCl>>C=CC#N.SSCCl,76 ± 1,+25 ± 1
N#CCCSSCCl>>N=C=CCSSCCl,94 ± 1,+25 ± 1
CSSCC(C)=O>>CC(=O)C=S.CS,58 ± 1,+30 ± 1
CSSCC(C)=O>>C=S.CSC(C)=O,59 ± 1,+25 ± 1
CSSCC(C)=O>>CSS/C=C(\C)O,63 ± 1,+8 ± 1
CSSCC(C)=O>>C=C(O)CSSC,69 ± 1,+11 ± 1
CSSCC(C)=O>>C=S.CC(=O)CS,73 ± 1,+33 ± 1
CSSCC(C)=O>>C.CSSC=C=O,90 ± 1,+24 ± 1
CSSCC(C)=O>>C=C=O.CSSC,92 ± 1,+28 ± 1
CSSCS(C)=O>>CSS[CH-][S+](C)O,45 ± 1,+23 ± 1
CSSCS(C)=O>>[CH2-][S+](O)CSSC,51 ± 1,+30 ± 1
CSSCS(C)=O>>C=S.CSS(C)=O,52 ± 1,+26 ± 1
CSSCS(C)=O>>CS.CS(=O)C=S,62 ± 1,+32 ± 1
CSSCS(C)=O>>CSCS(=O)SC,63 ± 2,0 ± 1
CSSCS(C)=O>>[CH2-][S+](C)OSSC,67 ± 2,+34 ± 1
CO[C@@]1(C)O[C@H](O[SiH3])O1>>COC(C)=O.O=CO[SiH3],26 ± 1,-21 ± 1
CO[C@@]1(C)O[C@H](O[SiH3])O1>>COC(C)(O[SiH3])OC=O,33 ± 1,-14 ± 1
C#CCSSC[SiH3]>>C#CCS[SiH3].C=S,49 ± 1,+19 ± 1
C#CCSSC[SiH3]>>C#CC=S.[SiH3]CS,66 ± 1,+28 ± 1
C#CCSSC[SiH3]>>C#CCS.[SiH3]C=S,67 ± 1,+33 ± 1
N#CCSSCC=O>>OC1CSSC=C=N1,49 ± 1,+23 ± 1
N#CCSSCC=O>>N=C1CSSC=CO1,59 ± 1,+9 ± 1
N#CCSSCC=O>>N#CC=S.O=CCS,66 ± 1,+32 ± 1
N#CCSSCC=O>>N#CCSS/C=C/O,66 ± 1,+6 ± 1